Lowest calculated barriers found (gas phase, no zero-point energy; products apart)

Reactions of N#C[C@@]12N[C@@H](S1)C2=O
  N#CC1=[NH+]C([S-])C1=O   activation energy 10 ± 1 kcal/mol; reaction energy 4 ± 2 kcal/mol

Reactions of C=CCC(=O)OC(C)=O
  C=CC=C=O.CC(=O)O   activation energy 37 ± 1 kcal/mol; reaction energy 22 ± 1 kcal/mol
  C=C=O.C=CCC(=O)O   activation energy 39 ± 1 kcal/mol; reaction energy 25 ± 1 kcal/mol
  C=CCC(C)=O.O=C=O   activation energy 51 ± 1 kcal/mol; reaction energy -8 ± 1 kcal/mol
  CC1OCC=CC(=O)O1   activation energy 61 ± 1 kcal/mol; reaction energy 10 ± 1 kcal/mol
  C=C1OCCCC(=O)O1   activation energy 62 ± 1 kcal/mol; reaction energy 13 ± 1 kcal/mol
  C=C/C=C(/O)OC(C)=O   activation energy 71 ± 1 kcal/mol; reaction energy 11 ± 1 kcal/mol
  CC(=O)OC1C=CCO1   activation energy 72 ± 1 kcal/mol; reaction energy 7 ± 1 kcal/mol
  C=C/C=C(\O)OC(C)=O   activation energy 73 ± 1 kcal/mol; reaction energy 14 ± 1 kcal/mol
  C=CCC(=O)OC(=C)O   activation energy 75 ± 1 kcal/mol; reaction energy 19 ± 1 kcal/mol
  CC(=O)OC1(O)C=CC1   activation energy 93 ± 1 kcal/mol; reaction energy 19 ± 1 kcal/mol

Reactions of CC1=CC(F)(Cl)CC1
  CC1=CCC(F)=C1.Cl   activation energy 38 ± 1 kcal/mol; reaction energy 20 ± 1 kcal/mol
  CC1(Cl)C=C(F)CC1   activation energy 39 ± 1 kcal/mol; reaction energy 3 ± 1 kcal/mol
  CC1=CCC(Cl)=C1.F   activation energy 55 ± 1 kcal/mol; reaction energy 13 ± 1 kcal/mol
  CC1=CC(Cl)=CC1.F   activation energy 58 ± 1 kcal/mol; reaction energy 14 ± 1 kcal/mol